Calculated reaction path (gas phase, electronic energies; machine-learned potential, ±0.8 kcal/mol)

FC(F)(F)c1ccc(CCS)cc1 → C=C1C=CC(C(F)(F)F)=CC1.C=S

Start (Å)
C 1.237 2.024 0.197
C 0.125 3.072 0.229
C 0.704 0.621 0.117
C 0.212 -0.010 1.263
C -0.321 -1.287 1.197
C -0.370 -1.952 -0.025
C -0.924 -3.342 -0.067
F -1.060 -3.798 -1.315
F -0.136 -4.209 0.585
F -2.130 -3.413 0.514
C 0.115 -1.342 -1.173
C 0.649 -0.059 -1.097
S -0.840 3.190 -1.300
H 1.888 2.224 -0.654
H 1.833 2.132 1.106
H 0.556 4.064 0.357
H -0.550 2.892 1.065
H 0.251 0.504 2.214
H -0.700 -1.768 2.089
H 0.076 -1.860 -2.119
H 1.022 0.420 -1.991
H -1.364 1.960 -1.252

Saddle point (Å), 61.3 kcal/mol above the start
C 1.468 1.895 0.379
C -0.284 3.147 0.102
C 0.885 0.657 0.238
C 0.386 -0.070 1.369
C -0.257 -1.253 1.215
C -0.448 -1.821 -0.099
C -1.078 -3.174 -0.178
F -1.212 -3.610 -1.431
F -0.355 -4.088 0.488
F -2.297 -3.175 0.380
C -0.050 -1.163 -1.204
C 0.516 0.193 -1.106
S -1.132 2.768 -1.276
H 1.986 2.341 -0.458
H 1.732 2.255 1.364
H 0.406 3.984 0.085
H -0.700 2.907 1.074
H 0.563 0.329 2.358
H -0.609 -1.803 2.076
H -0.192 -1.600 -2.182
H 1.268 0.402 -1.864
H -0.329 0.944 -1.392

Product (Å), 55.0 kcal/mol from the start
C 1.775 1.676 0.369
C -0.768 3.523 0.064
C 0.928 0.645 0.212
C 0.376 -0.056 1.363
C -0.252 -1.238 1.231
C -0.382 -1.862 -0.081
C -0.926 -3.254 -0.120
F -1.018 -3.744 -1.357
F -0.156 -4.097 0.587
F -2.150 -3.312 0.425
C -0.020 -1.222 -1.198
C 0.471 0.191 -1.150
S -1.549 3.312 -1.330
H 2.217 2.177 -0.481
H 2.050 2.021 1.357
H 0.065 4.213 0.153
H -1.054 2.994 0.967
H 0.534 0.373 2.345
H -0.630 -1.763 2.097
H -0.127 -1.697 -2.163
H 1.255 0.353 -1.890
H -0.369 0.832 -1.461

Changing bonds at start, saddle and product (Å; atoms numbered as listed): C1–C2 1.53, 2.17, 3.16; S13–H22 1.34, 2.00, 2.75; C12–H22 2.85, 1.17, 1.10


C/C(CC(C)(O)F)=N\N → C=C(C)NN.CC(=O)F

Start (Å)
C 0.916 0.600 -1.545
C 0.949 0.269 -0.083
C 0.477 -1.062 0.421
C -1.007 -1.068 0.792
C -1.965 -1.074 -0.371
O -1.333 -0.022 1.629
F -1.205 -2.267 1.483
N 1.335 1.096 0.818
N 1.773 2.337 0.381
H 0.667 -0.273 -2.141
H 1.885 0.985 -1.863
H 0.172 1.372 -1.760
H 1.024 -1.307 1.332
H 0.656 -1.851 -0.306
H -1.814 -0.186 -0.983
H -1.814 -1.963 -0.978
H -2.982 -1.066 0.012
H -0.526 0.325 2.026
H 1.233 2.710 -0.391
H 1.750 2.973 1.161

Saddle point (Å), 31.4 kcal/mol above the start
C 1.270 0.441 -1.527
C 1.024 0.075 -0.104
C 0.568 -1.191 0.309
C -1.197 -0.873 0.821
C -2.028 -0.957 -0.441
O -1.235 0.148 1.536
F -1.365 -2.096 1.509
N 1.053 1.008 0.837
N 1.129 2.361 0.452
H 1.244 -0.449 -2.148
H 2.236 0.932 -1.624
H 0.521 1.151 -1.875
H 0.860 -1.498 1.304
H 0.615 -1.984 -0.426
H -1.784 -0.114 -1.085
H -1.857 -1.890 -0.972
H -3.077 -0.890 -0.159
H 0.409 0.772 1.616
H 0.183 2.730 0.423
H 1.621 2.853 1.184

Product (Å), 11.6 kcal/mol from the start
C 1.406 0.019 -1.583
C 1.254 -0.302 -0.131
C 1.060 -1.548 0.326
C -1.901 -0.327 1.024
C -2.176 -0.133 -0.425
O -1.436 0.436 1.805
F -2.283 -1.551 1.432
N 1.428 0.774 0.748
N 0.765 1.975 0.364
H 1.383 -0.895 -2.170
H 2.351 0.533 -1.757
H 0.615 0.686 -1.920
H 0.936 -1.749 1.382
H 1.078 -2.388 -0.351
H -1.821 0.843 -0.738
H -1.667 -0.915 -0.985
H -3.246 -0.226 -0.600
H 1.219 0.509 1.701
H -0.120 2.037 0.857
H 1.344 2.749 0.652

Bond lengths, start to saddle to product (Å; atoms in order): C3–C4 1.53, 1.86, 3.28; O6–H18 0.96, 1.76, 2.66; N8–H18 2.35, 1.04, 1.01